Calculated barriers for different R in [R]CCl with methylborane (electronic energies, gas phase; reactants and products apart; lowest routes found; from a machine-learned potential, ±0.018 eV)

R = ethyl: BC.CCCCl → CBCl.CCC

barrier, reaction energy (eV)
- hydroxymethyl  1.95  -1.67
- ethyl  1.99  -1.69
- silyl  2.01  -1.91
- chloromethyl  2.22  -1.76
- 2-hydroxyethyl  2.05  -1.66
- H  2.12  -1.88
- nitro  2.33  -2.00
- methyl  2.00  -1.69
- fluoro  2.05  -1.69